Isomers, calculated energies in kcal/mol (electronic energies, gas phase; best shapes found; ±0.8 kcal/mol)

| isomer | energy |
|---|---|
| C=CC(CN)CC=O | 0 |
| C[C@H]1NC[C@@H]1CC=O | 5 |
| C[C@H]1NC[C@@H]1/C=C/O | 13 |

---

| isomer | energy |
|---|---|
| C[C@]12CCC[C@@]1(C)OS[C@@H]2F | 0 |
| C=C1CCCC1(C)OSCF | 22 |
| C=C(CCC)C(=C)OSCF | 38 |
| C=CC/C(C)=C(/C)OSCF | 40 |
| C[C@@]1(OSCF)[C@@H]2CC[C@@]21C | 48 |